Loss of water: 13 computed examples (gas phase, electronic energies; products apart; closed-shell steps only)

(reaction energy; kJ/mol)
CCC(C)(O)S[SiH2]CBr → C=C(CC)S[SiH2]CBr.O: +70 ± 3
CCC1(/C(CO)=C(/C)Cl)SS1 → C=C(Cl)C(=C)C1(CC)SS1.O: +54 ± 3
CC(CC(C)(C)S)N(C)O → CC1CC(C)(C)SN1C.O: -95 ± 3
NC1=C=NC(O)CC1 → NC1=C=NC=CC1.O: +73 ± 2
C=C=C(C)C[C@H]1C[C@@H]1O → C=C=C(C)CC1C=C1.O: +163 ± 2
CCO[C@H](C)NC(=O)[C@H](C)O → C=CC(=O)NC(C)OCC.O: +66 ± 3
CCC(O)NN → CC/C=N/N.O: +31 ± 2
CC(=O)[C@H](C=O)[C@H](O)CCO → CC(=O)C(C=O)/C=C/CO.O: +67 ± 2
CSC(C)(O)C(=N)O → CSC(C)(O)C#N.O: +42 ± 2
C=C[C@H](SC)[C@@H](O)S → C=CC(C=S)SC.O: +51 ± 2
C=C=C1OC(=S)N[C@H]1[C@H](N)O → C=C=C1OC(=S)NC1C=N.O: +71 ± 3
CC(O)(C=C=O)CO → CC(=C=C=O)CO.O: +113 ± 1
C[C@H]1[C@H](F)OCN[C@@]1(N)O → C[C@@H]1C(N)=NCO[C@H]1F.O: +26 ± 3